Addition: 6 computed examples (electronic energies, gas phase; relative to separate molecules; closed-shell steps only; from a machine-learned potential)

barrier, reaction energy in kcal/mol
C=CC(=C)C.COCOC → COC(CC=C(C)C)OC: 52.9 ± 2.1, -23.1 ± 0.4
COCOC[SiH3].c1c[nH]cn1 → [SiH3]COCOCC1C=NCN1: 79.6 ± 0.8, 6.6 ± 0.8
C=P(C)(C)C.COCOCC#N → COCOC=C=NP(C)(C)(C)C: 18.1 ± 0.8, 9.4 ± 0.9
FCOC1=NC1.N=C=C1CC1=O → N#C[C@@]1([C@@]2(OCF)CN2)CC1=O: 10.5 ± 0.9, -59.5 ± 0.8
COCOCCC(=O)O.CS → COCOCCC(O)OSC: 103.8 ± 0.8, 18.4 ± 0.8
C=C(Br)/C=N/N.Oc1ccno1 → C[C@@](Br)(/C=N/N)[C@H]1C=NOC1=O: 22.8 ± 0.9, -28.3 ± 0.8